Calculated relative energies of isomers, kcal/mol (gas phase, electronic energies; best shapes found; machine-learned potential)

| isomer | energy |
|---|---|
| N#CCC(=N)N=C=O | 0.0 |
| N=C(N=C=O)C1C=N1 | 39.2 ± 0.6 |
| N#CC1N/C1=N/C=O | 48.7 ± 0.6 |

| isomer | energy |
|---|---|
| C/C=N/C#C/C=C(\C)C(C)Cl | 0.0 |
| C=CNC#C/C=C(\C)C(C)Cl | 4.9 ± 0.8 |
| C=CNC#C[C@H]1C[C@H]1[C@@H](C)Cl | 14.8 ± 0.8 |
| C/C(=C\C1=[C-][NH+]=CC1)C(C)Cl | 19.5 ± 0.8 |

| isomer | energy |
|---|---|
| CC(=N)/N=C/O | 0.0 |
| C=NC(=N)CO | 18.2 ± 0.4 |
| OCNC1=NC1 | 36.8 ± 0.4 |
| OC/N=C1\CN1 | 44.6 ± 0.4 |

| isomer | energy |
|---|---|
| CC1=N[C@]2(C)[C@@H]3C[C@H]1CN32 | 0.0 |
| C=C1N=C(C)N2CCC1C2 | 1.2 ± 0.7 |
| C=C1N=C(C)C2CCN1C2 | 3.6 ± 0.7 |
| C=C1[N-]C(=C)[NH+]2CCC1C2 | 39.2 ± 0.7 |
| C=C1[N-][C@H](C)[N+]2=CC[C@@H]1C2 | 61.5 ± 2.2 |
| C=C1[N-][C@H](C)[N+]2=C[C@@H]1CC2 | 67.3 ± 2.1 |

| isomer | energy |
|---|---|
| C[C@H]1C[C@@H]1CCC=C=O | 0.0 |
| C/C=C(/C)CCC#CO | 21.9 ± 0.4 |
| CC(C)/C=C/CC#CO | 23.0 ± 0.4 |
| C[C@H]1C[C@@H]1CCC#CO | 29.5 ± 0.4 |

| isomer | energy |
|---|---|
| N#C[C@H]1SCC[C@H]1O | 0.0 |
| N#CCSCCC=O | 10.8 ± 0.6 |
| CCSC(C#N)C=O | 13.2 ± 0.6 |
| N=C=CSCCC=O | 32.6 ± 0.6 |
| N=C=CC(O)CC=S | 42.2 ± 0.6 |
| N=C=CSC/C=C/O | 42.7 ± 0.6 |